Calculated reaction energies (gas phase, no zero-point energy; reactants and products apart; closed-shell steps only; ±2 kJ/mol)

Start: COCOCCO.[SiH4]
→ COCOCCO[SiH3].[H][H]: reaction energy -61 kJ/mol
→ COCCO.CO[SiH3]: reaction energy -121 kJ/mol
→ C.OCCOCO[SiH3]: reaction energy -176 kJ/mol
→ COCOCC(O)[SiH3].[H][H]: reaction energy +37 kJ/mol

---

Start: COCOCC(N)=O.[SiH4]
→ COCOCC(N)O[SiH3]: reaction energy -99 kJ/mol
→ COC.NC(=O)CO[SiH3]: reaction energy -132 kJ/mol
→ COCC(N)=O.CO[SiH3]: reaction energy -131 kJ/mol
→ COCOCC(=O)[SiH3].N: reaction energy +45 kJ/mol
→ CC(N)=O.COCO[SiH3]: reaction energy -166 kJ/mol

---

Start: COCOCCN
→ C=COCOC.N: reaction energy +53 kJ/mol
→ C=CN.COCO: reaction energy +47 kJ/mol
→ COC.NCC=O: reaction energy +50 kJ/mol
→ C=O.COCCN: reaction energy +71 kJ/mol
→ C1COCN1.CO: reaction energy +36 kJ/mol
→ C=N.[CH2-][OH+]COC: reaction energy +475 kJ/mol
→ C.NCCOC=O: reaction energy -67 kJ/mol
→ C=N.COCOC: reaction energy +102 kJ/mol
→ COCOCC=N.[H][H]: reaction energy +142 kJ/mol

---

Start: CSC(C=O)/C=C/C#N
→ C=S.N#CC/C=C/C=O: reaction energy +102 kJ/mol
→ CS/C(C=O)=C\C=C=N: reaction energy +62 kJ/mol